Isomers, calculated energies in eV (gas phase, electronic energies; best shapes found; machine-learned potential, ±0.03 eV)

| isomer | energy |
|---|---|
| CC(=O)Nc1cccc([O-])c1 | 0.00 |
| C/C([O-])=N/C1=CC=CC(=O)C1 | 0.41 |
| CC(=O)C1C(=N)C=CC=C1[O-] | 0.90 |
| CC(=O)Nc1[c-]c(O)ccc1 | 1.24 |
| CC(=O)Nc1cc[c-]c(O)c1 | 1.71 |
| CC(=O)Nc1c[c-]cc(O)c1 | 2.09 |

| isomer | energy |
|---|---|
| C=N[C@@](N)(Br)P(C)O[C@H](N)O | 0.00 |
| CPC(N)(Br)N(C)NC(=O)O | 0.51 |
| CN1N[C@H](O)OP(C)[C@]1(N)Br | 0.60 |